Ring opening, calculated reaction energy and barrier (electronic energies, gas phase; closed-shell steps only; machine-learned potential)

reaction energy, barrier in eV
- NC1(Br)C=C1N=O → N/C(Br)=C\C#[N+][O-]: -2.15 ± 0.02, 0.42 ± 0.02
- NC1(O)C=CO1 → N/C(O)=C\C=O: -1.51 ± 0.02, 0.47 ± 0.02
- C[C@@H]1C2=NO[C@@]1(C)C(=O)N2 → CC1=C([O-])[NH+]=C(N=O)C1C: -1.23 ± 0.09, 0.74 ± 0.10
- NN/C(=C/F)C1=CCN1 → C=CC(=N)/C(=C\F)NN: -0.77 ± 0.03, 1.28 ± 0.03
- C=C1C(C)=CC1N → C=C=C(C)/C=C/N: 0.04 ± 0.02, 1.35 ± 0.02
- C[C@@]1(F)[C@@H](F)[C@]2(S)N[C@H]12 → C[C@]1(F)[CH-][NH+]=C(S)[C@@H]1F: -0.14 ± 0.03, 1.69 ± 0.09
- CC[C@@H](C)[C@@]1(C)C=CC1 → C=C/C=C(/C)C(C)CC: -0.53 ± 0.02, 1.70 ± 0.02
- O=CC1(C=O)CS1 → C=[S+]/C(C=O)=C\[O-]: 0.87 ± 0.02, 1.97 ± 0.02
- CCC1=CNCC=C1C → C=C/C(C)=C(\C=N)CC: 0.51 ± 0.03, 2.28 ± 0.03
- Cc1cnc[nH]1 → [CH]/N=C\C(C)=N: 2.67 ± 0.02, 2.86 ± 0.02